Lowest calculated barriers found (electronic energies, gas phase; reactants and products apart; closed-shell steps only; ±0.6 kcal/mol)

Reactant: C[C@@]1(SN)C(=O)C[C@H]1N
Product: C/C(SN)=C(\O)CC=N
Reaction energy: 3.2 kcal/mol
Barrier: 27.6 kcal/mol

Reactant: C[C@@]1(SN)C(=O)C[C@H]1N
Product: C=C(N)C(C)(C=O)SN
Reaction energy: -1.9 kcal/mol
Barrier: 71.7 kcal/mol

Reactant: C[C@@]1(SN)C(=O)C[C@H]1N
Product: C[C@@H](N)[C@]1(C)SNC1=O
Reaction energy: -12.1 kcal/mol
Barrier: 75.0 kcal/mol

Reactant: C[C@@]1(SN)C(=O)C[C@H]1N
Product: CC(SN)C(=O)CC=N
Reaction energy: -5.0 kcal/mol
Barrier: 86.9 kcal/mol

Reactant: C/C(=C/C(=C=O)CO)C(C)C
Product: CC(C)=C(C)/C=C(\C=O)CO
Reaction energy: -3.9 kcal/mol
Barrier: 29.8 kcal/mol

Reactant: C/C(=C/C(=C=O)CO)C(C)C
Product: C/C=C(C)/C=C(/CO)C(C)=O
Reaction energy: -6.4 kcal/mol
Barrier: 56.3 kcal/mol

Reactant: C/C(=C/C(=C=O)CO)C(C)C
Product: C/C(=C/C=C=O)C(C)C.C=O
Reaction energy: 18.6 kcal/mol
Barrier: 64.9 kcal/mol

Reactant: C/C(=C/C(=C=O)CO)C(C)C
Product: C[C@@H]1C=C(CO)C(=O)C[C@H]1C
Reaction energy: -29.2 kcal/mol
Barrier: 80.1 kcal/mol

Reactant: N[C@@H]1S[C@@H]1P.O=C1C=C1CO
Product: N/C=C(\P)S.O=C1C=C1CO
Reaction energy: -2.0 kcal/mol
Barrier: 23.3 kcal/mol

Reactant: N[C@@H]1S[C@@H]1P.O=C1C=C1CO
Product: N[C@@H]1S[C@@H]1P[C@@H](C=C=O)CO
Reaction energy: -48.8 kcal/mol
Barrier: 26.7 kcal/mol

Reactant: C=CBC=C=NOCN
Product: C=CBC=C=NO.C=N
Reaction energy: 21.9 kcal/mol
Barrier: 51.2 kcal/mol

Reactant: CC(Br)(CO)CBr
Product: Br.C/C(=C\Br)CO
Reaction energy: 23.9 kcal/mol
Barrier: 48.6 kcal/mol

Reactant: CC(Br)(CO)CBr
Product: Br.CC(C=O)CBr
Reaction energy: 12.8 kcal/mol
Barrier: 59.0 kcal/mol

Reactant: CC(Br)(CO)CBr
Product: CC(Br)(Br)CCO
Reaction energy: 5.4 kcal/mol
Barrier: 74.1 kcal/mol

Reactant: CC(Br)(CO)CBr
Product: C=O.CC(Br)CBr
Reaction energy: 21.4 kcal/mol
Barrier: 97.5 kcal/mol

Reactant: NCC(=O)/N=C(\O)C#CO
Product: NCC(=O)NC(O)=C=C=O
Reaction energy: -28.6 kcal/mol
Barrier: 29.2 kcal/mol

Reactant: C/C(=C\N)C1[BH2-][S+]1C
Product: CSB/C=C(/C)CN
Reaction energy: -20.8 kcal/mol
Barrier: 25.7 kcal/mol

Reactant: C/C(=C\N)C1[BH2-][S+]1C
Product: C=[S+][BH2-]C/C(C)=C/N
Reaction energy: 21.6 kcal/mol
Barrier: 49.1 kcal/mol

Reactant: C=C(N)CF.C=CCC#CO
Product: C=CC/C=C(\O)CC(=N)CF
Reaction energy: -50.5 kcal/mol
Barrier: 28.1 kcal/mol

Reactant: C=C(N)CF.C=CCC#CO
Product: C=CC/C(=C\O)CC(=N)CF
Reaction energy: -48.4 kcal/mol
Barrier: 32.7 kcal/mol

Reactant: COC(C)(CN)CNC=O
Product: C=C(CN)CNC=O.CO
Reaction energy: 18.3 kcal/mol
Barrier: 69.7 kcal/mol

Reactant: COC(C)(CN)CNC=O
Product: C=N.COC(C)(C=O)CN
Reaction energy: 39.2 kcal/mol
Barrier: 107.7 kcal/mol

Reactant: COC(C)(CN)CNC=O
Product: C=N.COC(C)CNC=O
Reaction energy: 22.9 kcal/mol
Barrier: 108.1 kcal/mol

Reactant: CCC1=C(S)C1.CNSC=O
Product: CC[C@@]1([C@H](O)SNC)CC1=S
Reaction energy: -21.8 kcal/mol
Barrier: 27.4 kcal/mol

Reactant: CCC1=C(S)C1.CNSC=O
Product: CCC1=C(SC(O)SNC)C1
Reaction energy: -8.2 kcal/mol
Barrier: 33.4 kcal/mol

Reactant: CCC1=C(S)C1.CNSC=O
Product: CCC1(OCSNC)C=C1S
Reaction energy: 0.0 kcal/mol
Barrier: 38.7 kcal/mol

Reactant: CCC1=C(S)C1.CNSC=O
Product: CCC1=CC1(S)OCSNC
Reaction energy: -1.2 kcal/mol
Barrier: 40.7 kcal/mol

Reactant: C=CP(C)N.CC(O)C=O
Product: C/C(O)=C/OC(C)P(C)N
Reaction energy: -10.7 kcal/mol
Barrier: 36.1 kcal/mol

Reactant: C=CP(C)N.CC(O)C=O
Product: CC(C=O)OCCP(C)N
Reaction energy: -12.8 kcal/mol
Barrier: 53.7 kcal/mol

Reactant: C=CP(C)N.CC(O)C=O
Product: C[C@H](C=O)O[C@H](C)P(C)N
Reaction energy: -12.9 kcal/mol
Barrier: 56.3 kcal/mol

Reactant: CC(O)CCCC=C=N
Product: CC1CCCCC(=N)O1
Reaction energy: -30.3 kcal/mol
Barrier: 49.7 kcal/mol

Reactant: CC(O)CCCC=C=N
Product: CC(O)CCCCC#N
Reaction energy: -27.5 kcal/mol
Barrier: 66.5 kcal/mol

Reactant: CC(O)CCCC=C=N
Product: C/C=C/CCC=C=N.O
Reaction energy: 12.8 kcal/mol
Barrier: 70.7 kcal/mol

Reactant: CC(O)CCCC=C=N
Product: CC(O)CCCC#CN
Reaction energy: 10.8 kcal/mol
Barrier: 86.0 kcal/mol

Reactant: CC(O)CCCC=C=N
Product: C.N=C=CCCCC=O
Reaction energy: 10.9 kcal/mol
Barrier: 89.5 kcal/mol

Reactant: CC(O)CCCC=C=N
Product: CC=O.CCCC=C=N
Reaction energy: 13.2 kcal/mol
Barrier: 89.8 kcal/mol

Reactant: CC(O)CCCC=C=N
Product: CC(CO)CCC=C=N
Reaction energy: 2.3 kcal/mol
Barrier: 106.5 kcal/mol